Calculated relative energies of isomers, kcal/mol (gas phase, electronic energies; best shapes found; from a machine-learned potential)

isomer,energy
O=C(O)CC(=O)Cl,0
O=C(O)/C=C(\O)Cl,4 ± 1
O=C(Cl)C=C(O)O,12 ± 1
C=C(O)OC(=O)Cl,28 ± 1

---

isomer,energy
C=CC(=S)Br,0
C=C(Br)C=S,4 ± 1
Br[C@@]12C[C@@H]1S2,32 ± 1

---

isomer,energy
C=C=C/C(C#CC)=N/O,0
CC#CC(C#CC)=[NH+][O-],8 ± 1
C=C=CC1=C=C(C)ON1,16 ± 1
C=C=C=C(C#CC)NO,23 ± 1
CC1=C=C(NO)C#CC1,51 ± 1

---

isomer,energy
N=N[C@@]1(O)CC[C@@H](F)C1,0
CCC1(F)CC([O-])=N[NH2+]1,7 ± 1
CCC(F)CC(=O)N=N,9 ± 1
CCC(F)/C=C(\O)N=N,12 ± 1

---

isomer,energy
O=C(Cl)Cc1ccco1,0
O=C(Cl)/C=C1\C=CCO1,6 ± 1
O=C(Cl)/C=C1/C=CCO1,9 ± 1
O=CC(Cl)c1ccco1,14 ± 1
C=C1C=CC(C(=O)Cl)O1,14 ± 1
O/C(Cl)=C/c1ccco1,15 ± 1

---

isomer,energy
C#CC(=O)C#CC#CC,0
C#CC#CC1=C(C)C1=O,3 ± 1
CC1=C=C=C2C(=O)C2=C1,12 ± 1

---

isomer,energy
C=C(ON)C(C)(F)Br,0
C/C(F)=C(/CBr)ON,1 ± 1
C[C@@]1(F)C[C@@]1(Br)ON,12 ± 1

---

isomer,energy
CCOC1=CC(C=O)=NC1,0
C=Nc1coc(OCC)c1,14 ± 1
CCOC#CC1=NCOC1,44 ± 1
C=NC1=C=C(OCC)OC1,55 ± 1
C=NC(C#COCC)C=O,56 ± 1

---

isomer,energy
CC#CC(=O)PN(C)O,0
CC#C/C(O)=P/N(C)O,4 ± 1
CC#C/C(O)=P\N(C)O,9 ± 1
CC#CC1(O)ON(C)P1,16 ± 1

---

isomer,energy
FC(Cl)c1ncp[nH]1,0
F/C(Cl)=C1/N=CPN1,35 ± 1
F/C(Cl)=C1/[N-]C=P[NH2+]1,56 ± 1
F/C(Cl)=C1/[N-]CP=[NH+]1,61 ± 2